[1,3] shift of a group: 6 computed examples (gas phase, electronic energies; closed-shell steps only; from a machine-learned potential)

barrier, reaction energy in kcal/mol
CCC(N)/N=C/NS>>CC/C=N/C(N)NS  62.9 ± 0.6  +3.5 ± 0.6
C=NC(C)(Cl)C(C)=N>>CC(=N)/C(C)=N/CCl  36.2 ± 0.6  -2.1 ± 0.6
C=C1COCCC1Br>>BrCC1=CCCOC1  46.2 ± 2.1  -0.1 ± 0.6
O=C=C1CCC2NN12>>O=C1NC2CCC1=N2  49.0 ± 0.8  +21.5 ± 2.1
CCC(BO)=C=N>>CCC#CNBO  37.8 ± 0.5  -6.2 ± 0.5
CC(C)C1CC(=O)OC(=S)S1>>CC(C)C1CC(=O)SC(=O)S1  46.8 ± 0.8  -8.5 ± 0.8